Loss of hydrogen cyanide: 6 computed examples (gas phase, electronic energies; closed-shell steps only; ±0.7 kcal/mol)

barrier in kcal/mol
- C=NC/C(=N/C=N)SCO → C#N.C=NCC(=N)SCO: 65
- C=NC(F)(P)C(=C)C → C#N.CC(C)=C(F)P: 46
- N=CCC1CC=C(Br)C1 → C#N.CC1CC=C(Br)C1: 104
- C=C=C(C=O)C(N)(Cl)C=N → C#N.C=C/C(C=O)=C(\N)Cl: 45
- C=N[C@](C)(F)C(=O)[C@@](C)(F)S → C#N.C/C(F)=C(/O)C(C)(F)S: 55
- CC(Br)(CO)CC=N → C#N.CC(C)(Br)CO: 100